Computed reactions, easiest found (electronic energies, gas phase; reactants and products apart; closed-shell steps only)

Reactant: CC(O)(F)[SiH3]
Product: CC(O)[SiH2]F
Barrier: 95 ± 1 kJ/mol
Reaction energy: -180 ± 1 kJ/mol

Reactant: CC(O)(F)[SiH3]
Product: CC(O)=[SiH2].F
Barrier: 253 ± 2 kJ/mol
Reaction energy: 148 ± 1 kJ/mol

Reactant: CC(O)(F)[SiH3]
Product: CC1(F)O[SiH2]1.[H][H]
Barrier: 282 ± 2 kJ/mol
Reaction energy: 99 ± 1 kJ/mol

Reactant: C[C@H](N)[C@](C)(Br)[C@H](F)N=O
Product: C[C@@H]1NN(O)[C@@H](F)[C@@]1(C)Br
Barrier: 162 ± 3 kJ/mol
Reaction energy: -11 ± 3 kJ/mol

Reactant: C[C@H](N)[C@](C)(Br)[C@H](F)N=O
Product: Br.C/C(=C(/F)N=O)C(C)N
Barrier: 212 ± 3 kJ/mol
Reaction energy: 68 ± 3 kJ/mol

Reactant: C[C@H](N)[C@](C)(Br)[C@H](F)N=O
Product: C=C(Br)C(C)N.O/N=C/F
Barrier: 221 ± 3 kJ/mol
Reaction energy: 45 ± 3 kJ/mol

Reactant: C[C@H](N)[C@](C)(Br)[C@H](F)N=O
Product: Br.C=C([C@H](C)N)[C@H](F)N=O
Barrier: 226 ± 3 kJ/mol
Reaction energy: 93 ± 3 kJ/mol

Reactant: C[C@H](N)[C@](C)(Br)[C@H](F)N=O
Product: C[C@H](N)[C@](C)(Br)/C(F)=N\O
Barrier: 275 ± 3 kJ/mol
Reaction energy: -60 ± 3 kJ/mol

Reactant: C[C@H](N)[C@](C)(Br)[C@H](F)N=O
Product: C=C[C@](C)(Br)[C@H](F)N=O.N
Barrier: 318 ± 3 kJ/mol
Reaction energy: 75 ± 3 kJ/mol

Reactant: CC1(C)OCCC1O
Product: C=C(C)C(O)CCO
Barrier: 278 ± 1 kJ/mol
Reaction energy: 57 ± 1 kJ/mol

Reactant: CC1(C)OCCC1O
Product: CC1(C)C=CCO1.O
Barrier: 309 ± 1 kJ/mol
Reaction energy: 54 ± 1 kJ/mol

Reactant: CC1(C)OCCC1O
Product: C.CC1OCCC1=O
Barrier: 317 ± 1 kJ/mol
Reaction energy: 35 ± 1 kJ/mol

Reactant: CC1(C)OCCC1O
Product: C=CC(O)C(C)(C)O
Barrier: 357 ± 1 kJ/mol
Reaction energy: 32 ± 1 kJ/mol

Reactant: CC1(C)OCCC1O
Product: CCOC(C)(C)C=O
Barrier: 357 ± 1 kJ/mol
Reaction energy: 37 ± 1 kJ/mol

Reactant: CC1(C)OCCC1O
Product: CC(C)OCCC=O
Barrier: 373 ± 1 kJ/mol
Reaction energy: 47 ± 1 kJ/mol

Reactant: CC1(C)OCCC1O
Product: CC(C)C(O)CC=O
Barrier: 373 ± 9 kJ/mol
Reaction energy: -1 ± 1 kJ/mol

Reactant: CC1(C)OCCC1O
Product: CC(C)=C(O)CCO
Barrier: 373 ± 2 kJ/mol
Reaction energy: 34 ± 1 kJ/mol

Reactant: CC(O)(Br)N1CCN1
Product: C=N.C=NC(C)(O)Br
Barrier: 204 ± 9 kJ/mol
Reaction energy: -5 ± 2 kJ/mol

Reactant: CC(O)(Br)N1CCN1
Product: C1CNN1.CC(=O)Br
Barrier: 296 ± 2 kJ/mol
Reaction energy: 68 ± 2 kJ/mol

Reactant: CC(O)(Br)N1CCN1
Product: C=C(Br)N1CCN1.O
Barrier: 345 ± 2 kJ/mol
Reaction energy: 107 ± 2 kJ/mol

Reactant: CC(O)(Br)N1CCN1
Product: CC(O)(Br)N1[CH-]C[NH2+]1
Barrier: 360 ± 2 kJ/mol
Reaction energy: 307 ± 2 kJ/mol

Reactant: N#C[C@H]1O[C@@H]1Br.NN1C(=O)P1F
Product: N/N=c1\oc([C@H]2O[C@@H]2Br)np1F
Barrier: 36 ± 4 kJ/mol
Reaction energy: -159 ± 4 kJ/mol

Reactant: C=C1CC2C(Cl)=C(CCl)N2C1
Product: C=C1C[C@H]2N=C(CCl)[C@@]2(Cl)C1
Barrier: 145 ± 3 kJ/mol
Reaction energy: -64 ± 3 kJ/mol

Reactant: C=C1CC2C(Cl)=C(CCl)N2C1
Product: C=C1CN2C=C(Cl)C2(CCl)C1
Barrier: 172 ± 4 kJ/mol
Reaction energy: 1 ± 3 kJ/mol

Reactant: C=C1CC2C(Cl)=C(CCl)N2C1
Product: C=C1CC2C(Cl)=C([CH-]Cl)[NH+]2C1
Barrier: 310 ± 3 kJ/mol
Reaction energy: 182 ± 3 kJ/mol

Reactant: C[C@H]1[NH+]=C=C2C(=C1[O-])[C@@H]2F
Product: C[C@H]1N=CC2=C(C1=O)[C@@H]2F
Barrier: 198 ± 3 kJ/mol
Reaction energy: -143 ± 3 kJ/mol

Reactant: C=C(N)[Si@]1(CC)C(=O)N[C@@H]1C
Product: C=C(N)[Si@]1(CC)C(O)=N[C@@H]1C
Barrier: 215 ± 3 kJ/mol
Reaction energy: 45 ± 3 kJ/mol

Reactant: C=C(N)[Si@]1(CC)C(=O)N[C@@H]1C
Product: CC[Si@@]1(C(C)=N)C(=O)N[C@@H]1C
Barrier: 281 ± 3 kJ/mol
Reaction energy: -1 ± 3 kJ/mol